Calculated reaction path (gas phase, no zero-point energy; ±0.4 kcal/mol)

O/N=C\CS → C=CN=O.S (loss of hydrogen sulfide)

Reactant (Å):
C 0.24 0.49 -0.89
C -0.08 -0.84 -0.31
N 0.92 1.44 -0.35
O 1.35 1.21 0.94
S -1.13 -0.78 1.19
H -0.09 0.71 -1.90
H 0.84 -1.34 0.02
H -0.55 -1.47 -1.05
H 0.75 0.57 1.36
H -1.97 0.16 0.75

Transition state (Å), 46.3 kcal/mol above it:
C 0.33 0.45 -1.05
C 0.17 -0.83 -0.56
N 0.98 1.40 -0.35
O 1.27 1.05 0.84
S -1.06 -0.57 1.48
H -0.13 0.79 -1.97
H 0.94 -1.23 0.08
H -0.44 -1.55 -1.09
H 0.10 0.28 1.41
H -1.88 0.37 0.98

Product (Å), at 29.7 kcal/mol:
C 0.42 0.51 -1.34
C 0.36 -0.78 -1.01
N 1.15 1.48 -0.56
O 1.32 1.16 0.60
S -1.34 -0.66 2.40
H 0.02 0.93 -2.25
H 0.83 -1.13 -0.11
H -0.15 -1.49 -1.65
H -0.22 -0.03 2.02
H -2.10 0.16 1.68

Bond lengths, start to saddle to product (Å; atoms in order): C2–S5 1.83, 2.40, 3.81; O4–H9 0.97, 1.51, 2.41; S5–H9 2.32, 1.45, 1.34